Isomers by computed energy, kcal/mol (electronic energies, gas phase; best shapes found; from a machine-learned potential, ±0.6 kcal/mol)

isomer,energy
C[SiH]1CCCC(C)(C)C1,0.0
C=C(C)CCC[SiH](C)C,16.9
CCC[SiH](C)C=C(C)C,17.0
C/[SiH]=C/CCC(C)(C)C,46.2
CCCC(C)(C)/C=[SiH]/C,46.3
C=[SiH]CCCC(C)(C)C,48.0

---

isomer,energy
CC(=O)NCC(C)(C)C,0.0
CC(=N)OCC(C)(C)C,15.7
CC(C)(C)CNC1CO1,45.0

---

isomer,energy
CC(C)C1NC(=O)NC1=O,0.0
CC(C)C(N=C=O)C(N)=O,15.9
CC(C)C1N=C(O)NC1=O,16.0
CC(C)C1NC(O)=NC1=O,18.1
CC(C)c1[nH]c(=O)[nH]c1O,24.4
CC(C)C(N)C(=O)N=C=O,27.6
CC(C)/C=N\C(=O)NC=O,31.1

---

isomer,energy
C[C@@H]1[C@@H]2COP(O2)[C@@H]1C,0.0
CC1=CCOP(O)C1C,1.1
CC/C(C)=C\COP=O,1.1
C/C(=C/C=O)C(C)PO,27.6
C/C(=C/CO)C(C)P=O,31.3

---

isomer,energy
CNC(=O)/C=C(/C)O,0.0
CNC(=O)CC(C)=O,1.6
C=C(O)CC(=O)NC,11.4
CN/C(O)=C\C(C)=O,12.3
C/N=C(/O)CC(C)=O,17.5
C/N=C1/CC(C)(O)O1,29.2

---

isomer,energy
CSC1=NNCO1,0.0
CSC1(N=N)CO1,33.0
C=[S+]C1([N-]N)CO1,68.7